Lowest calculated barriers found (gas phase, no zero-point energy; reactants and products apart; machine-learned potential, ±3 kJ/mol)

reaction, reaction energy, barrier (kJ/mol)
BO.C=C(C)C>>CC(C)CBO,-130,46
BO.C=C(C)C>>CC(C)(C)BO,-123,72
BO.C=C(C)C>>CC1(C)C[BH2-][OH+]1,64,122
BO.C=C(C)C>>CC1(C)[BH2-][OH+]C1,101,174
BO.C=C(C)C>>CC(C)=C[BH2-][OH2+],85,184
BO.C=C(C)C>>BOC(C)(C)C,-69,190
BO.C=C(C)C>>BOCC(C)C,-51,243
C=C/C=C/CC(=O)O.CCO>>CCOC(C)/C=C/CC(=O)O,-59,224
C=C(C)CF.C=CC(=C)OC>>COC1=CCCC(C)(CF)C1,-185,109
C=C(C)CF.C=CC(=C)OC>>COC1=CCC(C)(CF)CC1,-185,113
C=C(C)CF.C=CC(=C)OC>>C=CC(C)(CC(=C)CF)OC,-60,173
C=C(C)CF.C=CC(=C)OC>>C=CC(C)(C/C(C)=C\F)OC,-78,180
C/C=C/CC(=O)O.CN>>C/C=C/CC(O)(O)NC,-1,149
C/C=C/CC(=O)O.CN>>CCC(CC(=O)O)NC,-78,226
CC1=C(OC=C(N)N)C1>>CC1=CC1.N=C(N)C=O,-19,213
CC1=C(OC=C(N)N)C1>>CC1=C(O/C=C(\[NH-])[NH3+])C1,190,235
CC1=C(OC=C(N)N)C1>>CC12CC1=[O+][CH-]C2(N)N,103,247
C[C@@H]1PC(=C=O)C[C@@H]1ON>>C=C(PC(C)C=O)C(N)=O,-205,158
C[C@@H]1PC(=C=O)C[C@@H]1ON>>C[C@H]1[C@@H](ON)C[C@@H]2C(=O)P21,46,225
C[C@@H]1PC(=C=O)C[C@@H]1ON>>CC1PC(=C=O)CC1=O.N,-155,304
C[C@@H]1PC(=C=O)C[C@@H]1ON>>C[C@H]1[C@@H](ON)CC2=P1=C2O,157,355
C[C@@H]1PC(=C=O)C[C@@H]1ON>>C[C@@H]1P[C@@H]2C[C@@H]1ONC2=O,215,382